Computed reactions, easiest found (gas phase, electronic energies; products apart; closed-shell steps only)

**C=C(C)[C@H]1OC[C@H]2N[C@]21F**

| product | reaction energy (kcal/mol) | barrier (kcal/mol) |
|---|---|---|
| C[C@]12CN[C@]3(F)[C@H]1CO[C@H]23 | -8.0 ± 0.7 | 66.4 ± 2.1 |
| C=C(C)[C@H]1OC=C[C@]1(N)F | -19.8 ± 0.7 | 74.6 ± 0.7 |
| C=C(C)[C@H]1OC[C@H]2N=C12.F | 43.8 ± 0.7 | 76.5 ± 0.7 |
| C=C(C)[C@@H](OC)[C@@]1(F)C=N1 | 26.3 ± 0.7 | 116.6 ± 0.7 |
| C=C(C)COCC1N=C1F | 32.0 ± 0.7 | 117.7 ± 0.7 |

---

**FC(F)(F)[C@H]1C[C@@H]1[SiH3]**

| product | reaction energy (kcal/mol) | barrier (kcal/mol) |
|---|---|---|
| FC(F)(F)/C=C/C[SiH3] | -4.2 ± 0.6 | 68.0 ± 2.1 |
| C=C(C[SiH3])C(F)(F)F | -3.4 ± 0.6 | 70.5 ± 2.1 |
| F.FC(F)=C1CC1[SiH3] | 42.9 ± 0.6 | 83.2 ± 0.6 |
| FCC([SiH3])C=C(F)F | 15.4 ± 0.6 | 87.2 ± 0.6 |
| F[C@@H]1[C@@H]([SiH3])CC1(F)F | 10.7 ± 0.6 | 93.6 ± 0.6 |